Isomers, calculated energies in kJ/mol (electronic energies, gas phase; best shapes found; machine-learned potential, ±2 kJ/mol)

isomer,energy
CN1PC1(N)CO,0
CN([PH-])C(=[NH2+])CO,23
CN1[P-]C1([NH3+])CO,159

---

isomer,energy
C=C1COC(S)=C1C,0
C=C1COC(C)C1=S,10
C=C1CO[C@@H]2S[C@]12C,14
C=C1COC(S)C1=C,39
C=C1COSC=C1C,44
C=C1COCSC1=C,45
C=C1COC1C(C)=S,111

---

isomer,energy
CC1=N[C@H]2S[C@H]2[C@H]1C,0
C[C@@H]1C=CN2S[C@]12C,83
C[C@@H]1[C@H]2C=N[C@]1(C)S2,94

---

isomer,energy
C[C@H](S)[C@]1(O)[SiH2]CCN1CF,0
C[C@H](S)[C@@]1([SiH3])OCCN1CF,63
C=CN(CF)[C@@](O)([SiH3])[C@H](C)S,97

---

isomer,energy
C=C(C=O)CSC=O,0
O=CC1=COCSC1,4
O[C@@H]1C2=CSCO[C@@H]21,205

---

isomer,energy
BC1=CC(B)=C(Cl)CO1,0
BC1=CC(B)OC=C1Cl,47
B/C=C/C(B)=C(/Cl)C=O,50
BC1=CC(=[BH2-])[O+]=CC1Cl,60
B[C@@H]1C=C2B[C@]2(Cl)CO1,168